[1,3] hydrogen shift, calculated barrier and reaction energy (gas phase, no zero-point energy; closed-shell steps only; ±3 kJ/mol)

(barrier, reaction energy; kJ/mol)
- CCN(/C(N)=N\C)C(C)F → CCN(C(=N)NC)C(C)F: 181, -6
- CSCC(=O)C(=O)CC(=O)O → CSCC(=O)/C(O)=C\C(=O)O: 275, 23
- C/C=C(/N)C1=CCC(C)S1 → C/[C-]=C(/[NH3+])C1=CCC(C)S1: 293, 272
- CN(O[SiH3])SCCN → C[NH+](O[SiH2-])SCCN: 233, 221
- C=C1NCC(OCCC)C1=O → CCCOC1CN=C(C)C1=O: 286, -29
- CCCC(=O)C(=O)CC#N → CCCC(=O)/C(O)=C/C#N: 287, -3
- CSCC(=O)C(=O)COC(F)(F)F → CSCC(=O)/C(O)=C\OC(F)(F)F: 302, 14
- CSC1OBC(O)=NS1 → CSC1OBC(=O)NS1: 162, -8
- COC(=O)CC(=O)C(=O)CC(F)(F)F → CO/C(O)=C\C(=O)C(=O)CC(F)(F)F: 258, 83
- C/N=N/C1=N[C@H](O)C[C@H]1O → C=NNC1=N[C@H](O)C[C@H]1O: 266, -39
- CS(=O)CC(=O)C(=O)Cc1ccco1 → [CH2-][S+](O)CC(=O)C(=O)Cc1ccco1: 220, 120
- CC(=O)CCC(=O)C(=O)CN → C=C(O)CCC(=O)C(=O)CN: 302, 53
- CC(=O)C(=O)CS(C)(=O)=O → C=S(=O)(O)CC(=O)C(C)=O: 269, 192
- CC(=O)C(=O)CP(C)C → C=C(O)C(=O)CP(C)C: 303, 26
- O=C(F)OC(=O)CC=S → O=C(F)O/C(O)=C/C=S: 284, 38